Calculated relative energies of isomers, eV (gas phase, no zero-point energy; best shapes found; from a machine-learned potential)

| isomer | energy |
|---|---|
| CC(=N)NCC(Cl)CCS | 0.00 |
| CC(=N)C(Cl)(CN)CCS | 0.51 ± 0.03 |
| C[C@]1(N)NC[C@]1(Cl)CCS | 0.80 ± 0.03 |

| isomer | energy |
|---|---|
| NCCC1=C(O)C(=O)N=C1F | 0.00 |
| N#C[C@]1(F)C[C@@H](N)[C@@]1(O)C=O | 1.03 ± 0.03 |
| N#CC(F)(CCN)C(O)=C=O | 1.56 ± 0.03 |

| isomer | energy |
|---|---|
| CN(C)/C=C/C=S | 0.00 |
| CN(C)C=C=CS | 1.09 ± 0.02 |
| C[NH+](C)C=C=C[S-] | 2.16 ± 0.02 |

| isomer | energy |
|---|---|
| CCN/C(=C\O)CNCO | 0.00 |
| CC/N=C(\CO)CNCO | 0.09 ± 0.03 |
| CCNC1(CNCO)CO1 | 0.43 ± 0.03 |
| CC[NH2+]C1(CNCO)[CH-]O1 | 3.22 ± 0.03 |

| isomer | energy |
|---|---|
| CC1CCCCC1 | 0.00 |
| CC1(C)CCCC1 | 0.20 ± 0.01 |
| C[C@H]1CC[C@@H](C)C1 | 0.22 ± 0.01 |
| C=CCCC(C)C | 0.93 ± 0.01 |

| isomer | energy |
|---|---|
| C[C@]1(C(=N)O)CC[C@@H]1F | 0.00 |
| C[C@@H]1C[C@@H](C(=N)O)[C@@H]1F | 0.03 ± 0.03 |
| C[C@]12C[C@H]([C@@H]1F)[C@]2(N)O | 1.47 ± 0.03 |